[R]CC(=O)C=C with ethanol (addition): calculated barriers for 6 substituents R (gas phase, electronic energies; relative to separate molecules; lowest routes found)

R = methylsulfonyl: C=CC(=O)CS(C)(=O)=O.CCO → CCOCCC(=O)CS(C)(=O)=O

| R | barrier (kcal/mol) | reaction energy (kcal/mol) |
|---|---|---|
| cyanomethyl | 38.9 ± 0.8 | -16.0 ± 0.8 |
| propargyl | 39.8 ± 0.5 | -16.5 ± 0.4 |
| fluoro | 40.0 ± 0.7 | -16.8 ± 0.6 |
| 2-hydroxyethyl | 41.2 ± 0.4 | -15.2 ± 0.4 |
| ethynyl | 41.8 ± 0.4 | -16.4 ± 0.4 |
| methylsulfonyl | 45.2 ± 0.8 | -16.8 ± 0.8 |